Retro-[4+2] cycloaddition: 10 computed examples (gas phase, no zero-point energy; products apart; closed-shell steps only; machine-learned potential, ±3 kJ/mol)

(reaction energy, barrier; kJ/mol)
- CN1C=C=NC=C1Br → C#CBr.C/N=C/C#N: 25, 225
- NC1(SO)C=C=C(S)OC1 → C#CC(=O)S.C=C(N)SO: -11, 152
- C[C@H]1C2=NC(=O)N=N[C@@H]21 → CC1C=C1N=C=O.N#N: -212, 24
- C1=COC=CN=1 → C#C.N#CC=O: -49, 161
- C[C@H]1SN(C)C=C(Cl)[C@]1(C)N → C/N=C/C(Cl)=C(/C)N.CC=S: 67, 146
- FCCC1=C(S)SC=CO1 → FCCC#CS.O=CC=S: 184, 270
- CC1=CSC(F)OC1 → C=C(C)C=S.O=CF: 44, 123
- FCCC1=C(S)SC=CO1 → C#C.O=C(CCF)C(=S)S: 138, 251
- NC1(SO)C=C=C(S)OC1 → C=O.N/C(=C/C#CS)SO: 11, 175
- CC(=O)C1=C=C(C)CN(C)O1 → C=NC.CC#CC(=O)C(C)=O: -114, 52